Calculated reaction path (gas phase, electronic energies; from a machine-learned potential, ±0.6 kcal/mol)

COCCON(C)C → C=NC.COCCO

Start (Å)
C -1.84 -2.11 -0.76
O -1.15 -0.94 -1.12
C -1.59 0.17 -0.36
C -0.70 1.35 -0.66
O 0.35 1.55 0.28
N 1.04 0.32 0.55
C 2.03 0.14 -0.51
C 1.70 0.57 1.82
H -1.46 -2.92 -1.38
H -2.92 -2.00 -0.92
H -1.67 -2.36 0.30
H -1.55 -0.06 0.71
H -2.63 0.40 -0.63
H -0.30 1.23 -1.67
H -1.26 2.28 -0.62
H 1.52 -0.05 -1.45
H 2.68 1.01 -0.61
H 2.62 -0.74 -0.27
H 2.36 1.45 1.77
H 0.94 0.74 2.58
H 2.28 -0.30 2.08

Saddle point (Å), 56 kcal/mol above the start
C -2.52 -1.98 -1.05
O -1.50 -1.01 -0.97
C -1.91 0.10 -0.20
C -0.80 1.12 -0.17
O 0.26 0.76 0.67
N 2.12 -0.27 0.80
C 2.53 0.01 -0.55
C 2.40 0.73 1.69
H -2.15 -2.79 -1.68
H -3.43 -1.56 -1.51
H -2.77 -2.37 -0.07
H -2.15 -0.22 0.83
H -2.81 0.55 -0.64
H -0.44 1.28 -1.20
H -1.20 2.07 0.20
H 1.89 -0.53 -1.25
H 2.52 1.08 -0.79
H 3.55 -0.37 -0.66
H 3.11 1.50 1.38
H 1.30 1.25 1.55
H 2.47 0.40 2.72

Product (Å), -19 kcal/mol from the start
C -2.05 -1.77 -1.31
O -1.27 -0.64 -1.00
C -2.02 0.35 -0.34
C -1.10 1.45 0.10
O -0.36 0.98 1.22
N 2.71 -0.70 1.01
C 2.23 -0.50 -0.34
C 3.15 0.32 1.62
H -1.41 -2.49 -1.80
H -2.88 -1.51 -1.97
H -2.46 -2.22 -0.40
H -2.51 -0.07 0.54
H -2.79 0.76 -1.01
H -0.43 1.71 -0.73
H -1.69 2.33 0.37
H 1.17 -0.74 -0.37
H 2.38 0.52 -0.70
H 2.75 -1.19 -1.00
H 3.18 1.32 1.16
H 0.36 1.59 1.40
H 3.51 0.22 2.64

Bond lengths, start to saddle to product (Å; atoms in order): O5–N6 1.44, 2.12, 3.51; C8–H20 1.09, 1.23, 3.07; O5–H20 2.51, 1.45, 0.96